Calculated reactions (gas phase, no zero-point energy; relative to separate molecules; ±0.8 kcal/mol)

C1NC([BH2:1])=[CH:2]N1.NOC/[CH:3]=C/[SH:4]>>NOC[CH:3](C=[S:4])[BH2-:1]C1=[NH+]CN[CH2:2]1
broken S4–H5; formed B1–C3, C2–H5
barrier 6.2 kcal/mol, ΔE -29.4 kcal/mol

BC1=[CH:1]NCN1.S/C=C/CO[NH2:2]>>[BH2-]=C1NCN[CH:1]1[NH2+:2]OC/C=C/S
formed C1–N2
barrier 26.2 kcal/mol, ΔE 18.5 kcal/mol